Calculated reactions (gas phase, no zero-point energy; relative to the pair in contact)

{
  "reactant": "C#CC(=C)C.[OH-]",
  "reactions_kj_mol": [
    {
      "product": "C#CC(=[CH-])C.O",
      "barrier": 32,
      "error": 1,
      "type": "hydrogen transfer between molecules"
    },
    {
      "product": "[CH-]=C(O)C(=C)C",
      "barrier": 59,
      "error": 1,
      "type": "addition"
    },
    {
      "product": "C#CC([CH2-])(C)O",
      "barrier": 66,
      "error": 1,
      "type": "addition"
    }
  ]
}

{
  "reactant": "C/C=C/c1ccc(C#N)cc1.[OH-]",
  "reactions_kj_mol": [
    {
      "product": "C/[C-]=C/c1ccc(C#N)cc1.O",
      "barrier": 35,
      "error": 4,
      "type": "hydrogen transfer between molecules"
    },
    {
      "product": "C/C=C/c1c[c-]c(C#N)cc1.O",
      "barrier": 43,
      "error": 4,
      "type": "hydrogen transfer between molecules"
    }
  ]
}